Isomers by computed energy, kcal/mol (gas phase, electronic energies; best shapes found)

C/C(O)=C1\C(=O)BOC1Cl  0.0
O[C@@H]1COC2=C1[C@@H](Cl)OB2  9.9 ± 0.7
O=C1BO[C@H](Cl)[C@@]12C[C@H]2O  17.0 ± 0.7
Cl[C@H]1OB[C@@H]2OC[C@H]3O[C@]213  30.6 ± 0.7
O[C@@H]1C=[O+]C2=[BH-]O[C@H](Cl)[C@H]21  57.0 ± 2.1